Loss of formaldehyde, calculated (electronic energies, gas phase; products apart, ions in contact; closed-shell steps only)

(barrier, reaction energy; kcal/mol)
CC/C(C)=C/OCO>>C=O.CC/C(C)=C/O  48.9 ± 0.3  15.1 ± 0.3
CON(CN)C(C)Cl>>C=O.CC(Cl)NCN  77.7 ± 0.6  -17.7 ± 0.6
CC1COCC/C1=N\CO>>C=O.CC1COCCC1=N  47.1 ± 0.7  14.5 ± 0.7
NC(=O)CO[O-]>>C=O.NC(=O)[O-]  34.7 ± 2.1  -71.2 ± 0.4
COOC[Cl+]C(C)(C)C>>C=O.CC(C)(C)[Cl+]CO  43.1 ± 2.1  -60.0 ± 0.6
COC1C=C1SC>>C=O.CSC1C=C1  50.0 ± 0.6  19.2 ± 0.5
NOCSC(F)OCO>>C=O.NOCSC(O)F  49.9 ± 0.6  15.7 ± 0.6